Calculated reactions (gas phase, electronic energies; closed-shell steps only; ±0.6 kcal/mol)

product, barrier (kcal/mol)

**C=CCC([SiH3])NN**
C=CCC=N.N[SiH3]	43.9
C=CCC(=N)[SiH3].N	64.6
[SiH3]C1CCCNN1	67.7

**C=C(O)CC(O)C(C)=N**
C=C(C)O.CC(=N)C=O	38.7
CC(=N)C(O)CC(C)=O	58.0
C=C(O)/C=C/C(C)=N.O	65.4
C[C@@H]1NCC(=O)C[C@@H]1O	66.7
C#CCC(O)C(C)=N.O	77.7
C=C=CC(O)C(C)=N.O	90.1

**CC(C)(C)c1cc(=O)cco1**
CC(C)(C)C1=CC(O)=C=CO1	63.8
C#C.CC(C)(C)C(=O)C=C=O	80.6
CC(C)(C)C(=O)C1C=CC1=O	93.1